Computed reactions and their energies (gas phase, no zero-point energy; reactants and products apart)

C#CC1CN1CN

| product | reaction energy (kcal/mol) |
|---|---|
| C=C=CC/N=C\N | -25.3 ± 0.5 |
| C=C=CC/N=C/N | -26.6 ± 0.5 |
| C#CC(N)CN=C | -12.2 ± 0.5 |
| C#CC(CN)N=C | -11.4 ± 0.5 |
| C#CC1CN1.C=N | 20.7 ± 0.5 |
| C1=CC2CN2CN1 | -31.8 ± 0.5 |

C=C=C(N)NO.CC1CP1O

| product | reaction energy (kcal/mol) |
|---|---|
| C=C[C@](N)(NO)OP1C[C@@H]1C | -34.1 ± 0.8 |

CSC(C)C(=S)C(=O)N(O)S

| product | reaction energy (kcal/mol) |
|---|---|
| CSC(C)C(=S)C(=O)N=S.O | -2.5 ± 2.1 |
| CSC(C)C(=S)C(=O)N=O.S | 32.6 ± 2.2 |